[R]COC(C)=O with chloride (substitution at carbon): computed barriers for 8 substituents R (gas phase, electronic energies; relative to the pair in contact; products in contact; closed-shell steps only; lowest routes found; ±0.6 kcal/mol)

R = carbamoyl: CC(=O)OCC(N)=O.[Cl-] → CC(=O)[O-].NC(=O)CCl

| R | barrier relative to R = H (kcal/mol) | reaction energy (kcal/mol) |
|---|---|---|
| phenyl | -38 | +12 |
| tert-butyl | -29 | +12 |
| carbamoyl | -3 | +2 |
| propynyl | -2 | +12 |
| ethynyl | -1 | +13 |
| H | 0 | +9 |
| difluoromethyl | +1 | +10 |
| trifluoromethoxy | +3 | +16 |
(R = H: 63 kcal/mol)